Computed reactions, easiest found (gas phase, electronic energies; products apart; closed-shell steps only; ±3 kJ/mol)

Start: NC#C[Si](O)(C[SiH2]F)C(=O)O
* NC#C[Si](O)(O)C[SiH2]F.[C-]#[O+], Ea = 129 kJ/mol   ΔE -83 kJ/mol  (loss of carbon monoxide)
* NC#C[Si@]1(O)C[Si@H](F)O[C@@H]1O, Ea = 156 kJ/mol   ΔE -89 kJ/mol
* C[SiH2]F.NC#C[Si](=O)C(=O)O, Ea = 284 kJ/mol   ΔE 203 kJ/mol
* N=C=C[Si](O)(C[SiH2]F)C(=O)O, Ea = 315 kJ/mol   ΔE -36 kJ/mol

Start: C[BH2-]O/C(C)=[NH+]\COC
* CBOC(C)NCOC, Ea = 74 kJ/mol   ΔE -83 kJ/mol  ([1,3] hydrogen shift)
* BOC(C)(C)NCOC, Ea = 170 kJ/mol   ΔE -26 kJ/mol  ([1,3] shift of a group)
* C=[N+]=C(C)O[BH2-]C.CO, Ea = 217 kJ/mol   ΔE 140 kJ/mol  (loss of methanol)
* CBOC(C)(NC)OC, Ea = 341 kJ/mol   ΔE -100 kJ/mol
* C[BH2-][OH+]C1(C)COCN1, Ea = 365 kJ/mol   ΔE 48 kJ/mol
* C=O.C[BH2-][O+](C)C(C)=N, Ea = 397 kJ/mol   ΔE 180 kJ/mol  (loss of formaldehyde)

Start: CCSCC/C(C)=N/N
* C/C(CCS)=N\N.C=C, Ea = 321 kJ/mol   ΔE 105 kJ/mol  (loss of ethylene)
* C.CCSCCC#[N+][NH-], Ea = 347 kJ/mol   ΔE 184 kJ/mol  (loss of methane)

Start: CC(=O)/N=C/c1ccc(Cl)cc1
* C=C([O-])/[NH+]=C/c1ccc(Cl)cc1, Ea = 259 kJ/mol   ΔE 131 kJ/mol  ([1,3] hydrogen shift)